[R]C=CC(=O)OC with hydrogen fluoride (addition): calculated barriers for 13 substituents R (gas phase, electronic energies; relative to separate molecules; closed-shell steps only; lowest routes found; machine-learned potential, ±0.8 kcal/mol)

R = amino: COC(=O)/C=C/N.F → COC(=O)C(F)CN

| R | barrier relative to R = H (kcal/mol) | reaction energy (kcal/mol) |
|---|---|---|
| trimethylsilyl | -3.0 | -10.2 |
| methoxycarbonyl | -0.1 | -9.2 |
| H | 0.0 | -11.3 |
| tert-butyl | 2.7 | -6.8 |
| oxiranyl | 3.1 | -8.4 |
| hydroxymethyl | 3.2 | -9.8 |
| 2-hydroxyethyl | 3.4 | -8.0 |
| methylthio | 5.3 | -5.6 |
| 2-thienyl | 5.3 | -4.9 |
| 2-furyl | 6.4 | -3.6 |
| trifluoromethoxy | 8.8 | -7.1 |
| phenoxy | 10.0 | -3.9 |
| amino | 12.8 | -0.4 |
(R = H: 52.1 kcal/mol)